Easiest reactions found, calculated (electronic energies, gas phase; products apart; closed-shell steps only)

C=NC(O)(C=O)OC

| product | barrier (kJ/mol) | reaction energy (kJ/mol) |
|---|---|---|
| C/N=C(\O)C=O.C=O | 174 ± 2 | +16 ± 2 |
| COC1=NCOC1O | 181 ± 2 | -60 ± 2 |
| C=NC(=O)C=O.CO | 195 ± 2 | +57 ± 2 |
| C#N.CO/C(O)=C/O | 196 ± 2 | +68 ± 2 |
| C=N[C@]1(OC)O[C@H]1O | 210 ± 2 | +63 ± 2 |

* * *

N#C[C@H]1SCCC[C@H]1Cl

| product | barrier (kJ/mol) | reaction energy (kJ/mol) |
|---|---|---|
| N=C=CC(Cl)CCC=S | 287 ± 3 | +184 ± 3 |
| CCCC(Cl)C(=S)C#N | 358 ± 9 | +91 ± 3 |

* * *

CC/C(C)=C(\F)C(C)=S

| product | barrier (kJ/mol) | reaction energy (kJ/mol) |
|---|---|---|
| C=C(CC)/C(F)=C(/C)S | 112 ± 3 | +21 ± 3 |
| C/C=C(C)/C(F)=C(/C)S | 211 ± 3 | +10 ± 3 |
| C=C(CC)[C@]1(F)S[C@H]1C | 256 ± 9 | +12 ± 3 |
| CCC1CSC(C)=C1F | 257 ± 9 | -54 ± 3 |
| C.C=C(CC)C(F)=C=S | 378 ± 3 | +137 ± 3 |

* * *

CN(SS)C1(O)CSC1

| product | barrier (kJ/mol) | reaction energy (kJ/mol) |
|---|---|---|
| C[NH+](S[S-])C1(O)CSC1 | 128 ± 3 | +70 ± 3 |
| CNSS.O=C1CSC1 | 179 ± 3 | +46 ± 3 |
| C=NC1(O)CSC1.SS | 244 ± 3 | +75 ± 3 |
| CN(CC1(O)CS1)SS | 260 ± 3 | +7 ± 3 |
| CSCC(=O)N(C)SS | 266 ± 3 | -71 ± 3 |

* * *

C1NSCOCO1

| product | barrier (kJ/mol) | reaction energy (kJ/mol) |
|---|---|---|
| C=NSCOCO | 244 ± 2 | +30 ± 2 |
| NCOCOC=S | 267 ± 2 | -8 ± 2 |
| C1OCSO1.C=N | 323 ± 2 | +129 ± 2 |
| C1NSCO1.C=O | 335 ± 2 | +79 ± 2 |
| COCSNC=O | 354 ± 2 | -36 ± 2 |

* * *

B[C@H]1CC[C@](C)(O)N1

| product | barrier (kJ/mol) | reaction energy (kJ/mol) |
|---|---|---|
| BC(N)CCC(C)=O | 161 ± 2 | +20 ± 2 |
| CC1(O)CCBCN1 | 170 ± 2 | -52 ± 2 |
| BC1CC=C(C)N1.O | 217 ± 2 | +67 ± 2 |
| BC(CC)NC(C)=O | 295 ± 2 | -39 ± 2 |
| BC(N)CCC(=C)O | 301 ± 2 | +69 ± 2 |
| BC1CCC(=O)N1.C | 396 ± 2 | -19 ± 2 |
| BC1CCC(O)=N1.C | 416 ± 2 | +30 ± 2 |